[3,3] sigmatropic shift, calculated barrier and reaction energy (gas phase, no zero-point energy; closed-shell steps only)

barrier, reaction energy in eV
COC#CC(=O)C(C)(C)C=O → COC(=C=C=O)OC=C(C)C: 1.39 ± 0.02, -0.44 ± 0.02
O=C(Cl)SC1C=N1 → S=C(Cl)OC1C=N1: 1.28 ± 0.03, 0.71 ± 0.02
N#COC1CN=C1F → O=C=NN1CC=C1F: 1.82 ± 0.03, 0.47 ± 0.02
CC1=NO[C@]2(O)C[C@H]1N=N2 → C[C@]1(N=O)[C@H]2CC(O)=NN21: 1.66 ± 0.03, 1.28 ± 0.03
C=C1CC=NC(C)(N)N1 → C/C(N)=N/C1CC(=N)C1: 2.40 ± 0.03, 0.46 ± 0.03
S=C1CC2=NC2C1 → C=C1CC2=CN2S1: 2.27 ± 0.02, 1.27 ± 0.02
C=C1C(=O)SC(O)=NP1C → CP1C(=C=O)CN1C(O)=S: 2.66 ± 0.03, 0.67 ± 0.03
O=C=NN1CC1=O → C=C1N=NC(=O)O1: 0.57 ± 0.02, -1.50 ± 0.02
CC(C)=C1SC(=S)P[Si]1(C)P → C/[Si](P)=C1\SC(=P)SC1(C)C: 2.79 ± 0.04, 1.52 ± 0.03
CN=C=C(C)OC#N → CC#CN(C)N=C=O: 1.58 ± 0.02, 0.53 ± 0.02